Calculated reaction energies (gas phase, electronic energies; reactants and products apart; from a machine-learned potential)

From CN(C)/C=C/C(=O)O.CS

| product | reaction energy (kJ/mol) |
|---|---|
| CSC(=O)/C=C/N(C)C.O | 5 ± 3 |

---

From C/C=C(\OBr)SON

| product | reaction energy (kJ/mol) |
|---|---|
| CC=C=O.NOSBr | -88 ± 2 |
| Br.C=CC(=O)SON | -132 ± 2 |
| Br.CC1NOSC1=O | -197 ± 2 |
| CCC(=S)OBr.N=O | 13 ± 2 |

---

From O=C=CC(F)(F)F.P

| product | reaction energy (kJ/mol) |
|---|---|
| O=C(P)CC(F)(F)F | -109 ± 2 |
| O=CC(P)C(F)(F)F | -94 ± 2 |

---

From C#CC=C=O.C1=CCC=C1

| product | reaction energy (kJ/mol) |
|---|---|
| C#C[C@@H]1C(=O)[C@H]2CC=C[C@@H]12 | -97 ± 2 |
| O=C1C=C=C[C@@H]2C=CC[C@H]12 | -82 ± 2 |
| C#CCC(=O)C1C=CC=C1 | -109 ± 2 |
| O=C=C=C=CC1C=CCC1 | -66 ± 2 |
| C#CC#COC1CC=CC1 | 55 ± 2 |

---

From C/C=C\NOC.C=C1N[SiH]1C

| product | reaction energy (kJ/mol) |
|---|---|
| C=C1N[Si@@]1(C)[C@H](C)CNOC | -129 ± 3 |
| CO.C[C@@H](C=N)CC1=N[Si@H]1C | -215 ± 3 |
| CO/N=C\[C@@H](C)C[C@H]1N[Si@@H]1C | -153 ± 3 |

---

From CN.O=C=CCC(=O)O

| product | reaction energy (kJ/mol) |
|---|---|
| CNC(O)(O)CC=C=O | -4 ± 3 |
| CC(CC(=O)O)C(N)=O | -212 ± 3 |

---

From COC/C=C(\C)C1CC1

| product | reaction energy (kJ/mol) |
|---|---|
| C=CC(C)C1CC1.C=O | 44 ± 2 |
| C=CC/C(C)=C/COC | -22 ± 2 |
| C=C/C=C(/C)CCOC | -46 ± 2 |
| C.C/C(=C/C=O)C1CC1 | -23 ± 2 |
| CC/C(=C\CO)C1CC1 | -40 ± 2 |

---

From CS/C(C#N)=C(/Br)C(N)N

| product | reaction energy (kJ/mol) |
|---|---|
| CS/C(C#N)=C/Br.N=CN | 58 ± 3 |
| CS/C(C#N)=C(/Br)C=N.N | 54 ± 3 |
| C.N#CC(=S)C(Br)=C(N)N | -21 ± 3 |